Retro-[2+2] cycloaddition, calculated (gas phase, electronic energies; products apart; closed-shell steps only; machine-learned potential)

barrier, reaction energy in kJ/mol
CCC1NNC1=N → CCC=N.N=C=N: 194 ± 9, -54 ± 2
C[C@H](O)[C@@]1(O)CO[C@H]1C → C=C(O)C(C)O.CC=O: 282 ± 2, 11 ± 2
C[C@H](O)[C@@]1(O)CO[C@H]1C → C/C=C(/O)C(C)O.C=O: 271 ± 8, 47 ± 2
CC(=O)[C@](N)(Cl)[C@@H]1CNO1 → C=N.CC(=O)C(N)(Cl)C=O: 184 ± 9, -115 ± 3
C[C@H]1N[C@@]2(C)CO[C@@H]12 → CC1=COC1.CC=N: 275 ± 9, 71 ± 2
CC1(C)CC(O)(F)O1 → C=C(O)F.CC(C)=O: 263 ± 2, 86 ± 2
O=C1C=NC12COC2 → C=C1N=CC1=O.C=O: 260 ± 9, 39 ± 2
C=C[C@H]1C[C@H]1C1CCC1 → C=C.C=C[C@H]1C[C@H]1C=C: 285 ± 8, 91 ± 2
C=NOC1(C)COC1 → C=NOC(=C)C.C=O: 299 ± 2, 35 ± 2
CP1C=NN1 → C#N.CP=N: 175 ± 8, -34 ± 1
CC(C)[C@H](O)N1O[C@H](Cl)[C@@H]1Cl → CC(C)C(O)/N=C/Cl.O=CCl: 164 ± 9, -143 ± 3
O=C=C1C(=O)SC1O → O=C=C=CO.O=C=S: 152 ± 2, 23 ± 2